Calculated reaction path (gas phase, no zero-point energy; ±0.3 kcal/mol)

CC(=O)C([O-])C(=O)O → CC(=O)[C@H]1O[C@]1([O-])O (ring closure (ring of 3))

13
reactant, positions in Å
C -0.49 1.53 0.44
C -0.85 0.52 -0.63
O -1.91 0.61 -1.24
C 0.27 -0.46 -1.02
O 1.30 0.30 -1.38
C 0.48 -1.42 0.17
O -0.21 -2.37 0.45
O 1.55 -1.11 0.96
H 0.52 1.37 0.80
H -0.57 2.53 0.03
H -1.22 1.43 1.25
H -0.17 -1.12 -1.79
H 1.52 -1.78 1.64

13
transition state, 8.8 kcal/mol above the reactant
C 1.36 -1.32 -0.19
C -0.13 -1.29 0.03
O -0.84 -2.26 -0.16
C -0.70 0.01 0.49
O 0.18 0.92 1.15
C -0.47 1.21 -0.33
O 0.29 1.36 -1.32
O -1.48 2.16 -0.16
H 1.86 -1.06 0.74
H 1.60 -0.52 -0.90
H 1.66 -2.30 -0.55
H -1.68 -0.13 0.95
H -1.21 2.84 -0.78

13
product, +8.2 kcal/mol relative to the reactant
C 1.34 -1.31 -0.21
C -0.14 -1.31 0.05
O -0.83 -2.31 -0.12
C -0.73 -0.03 0.48
O 0.15 0.95 1.08
C -0.39 1.25 -0.25
O 0.36 1.40 -1.26
O -1.45 2.19 -0.12
H 1.87 -1.05 0.71
H 1.55 -0.51 -0.92
H 1.65 -2.29 -0.58
H -1.71 -0.13 0.95
H -1.25 2.77 -0.85

Changing bonds at start, saddle and product (Å; atoms numbered as listed): O5-C6 2.46, 1.65, 1.47